Computed reactions and their energies (electronic energies, gas phase; products apart, ions in contact; closed-shell steps only; ±0.6 kcal/mol)

From CCC(=O)OCCN(C)C=S

| product | reaction energy (kcal/mol) |
|---|---|
| C=CN(C)C=S.CCC(=O)O | 12 |
| CC=C=O.CN(C=S)CCO | 41 |
| CC[C]O.CN(C=S)CC=O | 84 |

From C[C@@H](N)[C@@H](F)[C@H](S)Br

| product | reaction energy (kcal/mol) |
|---|---|
| Br.C[C@@H](N)[C@@H](F)C=S | 17 |
| C.N=C[C@@H](F)[C@H](S)Br | 20 |

From C=C=C1CC(=O)C1(C)S

| product | reaction energy (kcal/mol) |
|---|---|
| CC#CCC(=O)C(C)=S | -6 |
| C=C(S)C(=O)CC#CC | -5 |
| C#CC1=C(C)C(=O)C1.S | 16 |
| C=C=C(CC=O)C(=C)S | 2 |

From CCC(Cl)/C(C)=C(\C)F

| product | reaction energy (kcal/mol) |
|---|---|
| C=C(F)/C(C)=C/CC.Cl | 19 |
| C/C=C/C(C)=C(\C)F.Cl | 15 |
| CC/C=C(/C)C(C)(F)Cl | 3 |
| C/C(=C\Cl)C(C)F.C=C | 29 |
| C=C=C(C)C(Cl)CC.F | 27 |

From CC[C@@](C)(Cl)[C@H](C)ON

| product | reaction energy (kcal/mol) |
|---|---|
| C/C=C(/C)C(C)ON.Cl | 20 |
| CCC(C)(C)C(Cl)ON | -1 |

From CO/C(C=O)=N/CF

| product | reaction energy (kcal/mol) |
|---|---|
| COC(=C/O)/N=C/F | 6 |
| C=NC(F)(C=O)OC | 6 |
| CN(CF)C(=O)C=O | -17 |
| COC1(/N=C/F)CO1 | 19 |

From C#CO/C(O)=C/C(S)COC

| product | reaction energy (kcal/mol) |
|---|---|
| C#COC(=O)/C=C/COC.S | -4 |
| C=C=O.COCC(S)C=C=O | -23 |
| C=C=O.COCC(S)C#CO | 9 |
| C#C[C@@H](C(=O)O)[C@H](S)COC | -45 |

From O=[N+](OCO)c1ccco1

| product | reaction energy (kcal/mol) |
|---|---|
| O=[N+]=C1OC=CC1OCO | 27 |
| O=NC1C=C/C(=[O+]\CO)O1 | -21 |
| C=C=CC#[O+].O=NOCO | 28 |